Computed reactions, easiest found (gas phase, no zero-point energy; products apart; ±0.5 kcal/mol)

Reactant: N[C@@H](S)O[C@H](O)F
Product: NC=O.O=CF.S
Reaction energy: 4.0 kcal/mol
Barrier: 28.5 kcal/mol

Reactant: N[C@@H](S)O[C@H](O)F
Product: F.N=CS.O=CO
Reaction energy: 11.3 kcal/mol
Barrier: 29.7 kcal/mol

Reactant: N[C@@H](S)O[C@H](O)F
Product: [NH3+][C@@H]([S-])O[C@H](O)F
Reaction energy: 19.4 kcal/mol
Barrier: 32.3 kcal/mol

Reactant: N[C@@H](S)O[C@H](O)F
Product: NC=S.OC(O)F
Reaction energy: -0.1 kcal/mol
Barrier: 35.0 kcal/mol

Reactant: N[C@@H](S)O[C@H](O)F
Product: F.NC(S)OC=O
Reaction energy: 0.0 kcal/mol
Barrier: 38.5 kcal/mol

Reactant: N[C@@H](S)O[C@H](O)F
Product: N=COC(O)F.S
Reaction energy: 12.6 kcal/mol
Barrier: 39.0 kcal/mol

Reactant: N[C@@H](S)O[C@H](O)F
Product: NC(O)S.O=CF
Reaction energy: 7.9 kcal/mol
Barrier: 46.5 kcal/mol